[R]C1=CC1 ([1,3] hydrogen shift): computed barriers against R (gas phase, electronic energies; closed-shell steps only; lowest routes found; from a machine-learned potential)

R = chloro: ClC1=CC1 → ClC1C=C1

R,barrier / kcal/mol,reaction energy / kcal/mol
dimethylamino,82.1 ± 0.5,+5.0 ± 0.4
amino,84.2 ± 0.5,+4.8 ± 0.3
chloro,94.0 ± 0.4,-5.4 ± 0.3
dihydroxyboryl,66.4 ± 0.5,+6.7 ± 0.4
methylthio,91.0 ± 0.4,+4.5 ± 0.3
hydroxy,86.3 ± 0.4,-1.8 ± 0.2
trimethylsilyl,64.6 ± 0.5,+9.5 ± 0.5
methoxy,88.0 ± 0.5,-0.7 ± 0.2
bromo,94.2 ± 0.3,-5.4 ± 0.3
mercapto,90.8 ± 0.4,+2.6 ± 0.3